Calculated reaction path (electronic energies, gas phase; ±0.5 kcal/mol)

O[C@H]1[C@H]2CS[C@@H]12 → OC1C=CCS1

12
reactant, positions in Å
O -1.4 1.2 -0.4
C -0.9 0.0 -0.8
C 0.6 -0.3 -0.5
C 1.1 0.4 0.7
S -0.2 -0.3 1.8
C -0.6 -1.1 0.2
H -1.5 1.3 0.5
H -1.2 -0.3 -1.7
H 1.2 -0.7 -1.3
H 2.1 0.0 1.0
H 1.1 1.5 0.7
H -0.9 -2.1 0.1

12
transition state, 40 kcal/mol above the reactant
O -1.7 0.9 -0.3
C -0.5 -0.4 -0.6
C 0.8 0.0 -0.7
C 1.4 0.3 0.6
S 0.3 -0.5 1.8
C -0.8 -0.9 0.7
H -2.5 0.8 -0.8
H -1.0 -0.9 -1.5
H 1.3 0.4 -1.6
H 2.4 -0.0 0.8
H 1.4 1.4 0.9
H -1.7 -1.5 0.9

12
product, -27 kcal/mol relative to the reactant
O -2.1 0.4 0.3
C -0.3 -0.4 -1.0
C 0.9 0.1 -0.9
C 1.4 0.4 0.5
S 0.1 -0.3 1.6
C -1.1 -0.5 0.3
H -2.6 0.3 1.1
H -0.8 -0.6 -1.9
H 1.5 0.3 -1.7
H 2.3 -0.1 0.7
H 1.6 1.5 0.7
H -1.5 -1.5 0.4

Bond lengths, start to saddle to product (Å; atoms in order): O1-C2 1.39, 1.83, 2.35; C3-C6 1.54, 2.30, 2.40; O1-C6 2.53, 2.27, 1.42